Loss of propene, calculated reaction energy and barrier (gas phase, electronic energies; products apart; closed-shell steps only; from a machine-learned potential, ±2 kJ/mol)

reaction energy, barrier in kJ/mol
CC(=O)C(C)CBr | C=CC.CC(=O)Br | 83 | 225
CC1CO/C(=C/O)S1 | C=CC.O=CC(=O)S | 44 | 237
CCCC(C)C#CN | C=CC.CC=C=CN | 93 | 244
C=CC(CO)(CF)C(C)C | C/C=C(\CO)CF.C=CC | 91 | 260
C=CC(C)(Br)C(C)C | C/C=C(/C)Br.C=CC | 95 | 261
C=C(C)C(O)(CCC)CSN | C=CC.CCCC(=O)CSN | 44 | 401